Easiest reactions found, calculated (gas phase, no zero-point energy; relative to separate molecules; ±0.8 kcal/mol)

reaction, reaction energy, barrier (kcal/mol)
C=C(S)CNC.O=C(Cl)C#CF>>CNCC(=[SH+])CC(F)=C=C([O-])Cl  -3.0  10.5
C=C(S)CNC.O=C(Cl)C#CF>>CNCC(=S)C/C(=C/F)C(=O)Cl  -59.2  22.4